Lowest calculated barriers found (gas phase, no zero-point energy; relative to the pair in contact; products in contact; closed-shell steps only; machine-learned potential, ±0.7 kcal/mol)

From CP(C)CC=C=O.[Br-]
  CP(C)CC#CO.[Br-]   ΔE +15.7 kcal/mol, barrier 41.2 kcal/mol  (hydrogen shift, carried by another molecule)
  C#C[O-].CP(C)CBr   ΔE +48.9 kcal/mol, barrier 82.6 kcal/mol  (substitution at carbon)


From O=C=CCC(F)(F)F.[Br-]
  F[C-](F)F.O=C=CCBr   ΔE +72.8 kcal/mol, barrier 75.5 kcal/mol  (substitution at carbon)
  [O-]/C(F)=C/CC(F)(F)Br   ΔE +20.0 kcal/mol, barrier 84.3 kcal/mol